Computed reactions, easiest found (gas phase, no zero-point energy; reactants and products apart; ±3 kJ/mol)

reactant: C=COC.N=C=NCO
product: COCCC(=N)/N=C\O
barrier: 140 kJ/mol
reaction energy: -159 kJ/mol

reactant: C=COC.N=C=NCO
product: COC(C)N=C=NCO
barrier: 154 kJ/mol
reaction energy: -87 kJ/mol

reactant: C=COC.N=C=NCO
product: C=NC(=N)CC(O)OC
barrier: 166 kJ/mol
reaction energy: -108 kJ/mol

reactant: C=COC.N=C=NCO
product: COC(C)C(=N)/N=C/O
barrier: 175 kJ/mol
reaction energy: -147 kJ/mol

reactant: C=COC.N=C=NCO
product: C=COC.C=NC#N.O
barrier: 183 kJ/mol
reaction energy: 47 kJ/mol

reactant: C=COC.N=C=NCO
product: COCCN=C=NCO
barrier: 283 kJ/mol
reaction energy: -59 kJ/mol